Reactions found by calculation (gas phase, electronic energies; products apart; closed-shell steps only)

CCC[C:3](C)([NH:2]C=[CH2:1])[CH3:4] → C([CH3:1])=[NH:2].CCC[C:3](C)=[CH2:4] (fragmentation): broken N2–C3, C4–H5; formed C1–H5; barrier 2.42 ± 0.03 eV, reaction energy 0.69 ± 0.03 eV

CC[CH2:4][C:3](C)(C)[NH:2]C=[CH2:1] → C([CH3:1])=[NH:2].CC[CH:4]=[C:3](C)C (fragmentation): broken N2–C3, C4–H5; formed C1–H5; barrier 2.52 ± 0.03 eV, reaction energy 0.65 ± 0.03 eV

C=C[NH:1][C:2](C)(C)[CH2:3]CC → C=C[N:1]=[C:2](C)C.CC[CH3:3] (fragmentation): broken N1–H4, C2–C3; formed C3–H4; barrier 4.29 ± 0.03 eV, reaction energy 0.70 ± 0.03 eV

C=C[NH:1][C:2](C)(CCC)[CH3:3] → C=C/[N:1]=[C:2](\C)CCC.[CH4:3] (loss of methane): broken N1–H4, C2–C3; formed C3–H4; barrier 4.32 ± 0.03 eV, reaction energy 0.61 ± 0.03 eV

CC/[CH:1]=C(\Br)C=[O:2] → CC[CH:1]1C(Br)=C[O:2]1 (ring closure (ring of 4)): formed C1–O2; barrier 2.27 ± 0.02 eV, reaction energy 1.17 ± 0.02 eV

Br/C(C=[O:3])=[CH:2]\C[CH3:1] → Br/C(=C/[OH:3])[CH:2]1C[CH2:1]1 (rearrangement): broken C1–H4; formed C1–C2, O3–H4; barrier 2.60 ± 0.02 eV, reaction energy 0.74 ± 0.02 eV

CC/[CH:1]=[C:2](/C=O)[Br:3] → CC/[C:1](=[CH:2]/C=O)[Br:3] (rearrangement): broken C1–H4, C2–Br3; formed C1–Br3, C2–H4; barrier 3.78 ± 0.02 eV, reaction energy -0.03 ± 0.02 eV

CC(C)([C:2](C)([NH:1]C)[O:3]C)[OH:4] → CC(C)(/[C:2](C)=[N:1]/C)[OH:4].C[OH:3] (loss of methanol): broken N1–H5, C2–O3, O4–H6; formed O3–H6, O4–H5; barrier 1.45 ± 0.03 eV, reaction energy 0.41 ± 0.03 eV

CN[C:1](C(C)(C)O)([CH3:2])[O:3]C → CN[C:1](C(C)(C)O)=[CH2:2].C[OH:3] (loss of methanol): broken C1–O3, C2–H4; formed O3–H4; barrier 1.82 ± 0.03 eV, reaction energy 0.67 ± 0.03 eV

CNC(C)(OC)[C:1](C)([CH3:2])[OH:3] → CNC(C)(OC)[C:1](C)=[CH2:2].[OH2:3] (loss of water): broken C1–O3, C2–H4; formed O3–H4; barrier 3.07 ± 0.03 eV, reaction energy 0.67 ± 0.03 eV

CNC(C)(C(C)(C)[OH:3])[O:1][CH3:2] → CNC(C)(C(C)(C)[O:3][CH3:2])[OH:1] (rearrangement): broken O1–C2, O3–H4; formed O1–H4, C2–O3; barrier 3.79 ± 0.03 eV, reaction energy 0.05 ± 0.03 eV

CN[C:1](C)(OC)[C:2](C)(C)[OH:3] → CN[CH:1](C)OC.C[C:2](C)=[O:3] (loss of acetone): broken C1–C2, O3–H4; formed C1–H4; barrier 3.96 ± 0.03 eV, reaction energy 0.43 ± 0.03 eV

C[Si@@:1]12CN(SC(=O)[C@@H]1Cl)[C@@H:2]2N → C[Si-:1]1CN([CH:2]=[NH2+])SC(=O)C1Cl (ring opening): broken Si1–C2; barrier 1.75 ± 0.03 eV, reaction energy 1.25 ± 0.03 eV

C[Si@@]12[C@@H](N)[N:2]([CH2:1]1)[S:3]C(=[O:4])[C@@H]2Cl → C[Si@@]1([C@@H](Cl)C(=[S:3])[OH:4])[C@@H](N)[N:2]=[CH:1]1 (rearrangement): broken C1–H5, N2–S3; formed O4–H5; barrier 2.51 ± 0.04 eV, reaction energy 0.10 ± 0.03 eV

C[Si@@]12C[N:1](SC(=O)[C@@H]1Cl)[C@@H:2]2[NH2:3] → C[Si@@]1([CH:2]=[NH:3])C[NH:1]SC(=O)[C@@H]1Cl (rearrangement): broken N1–C2, N3–H4; formed N1–H4; barrier 2.57 ± 0.03 eV, reaction energy -0.25 ± 0.03 eV

C[Si@@]12C[N:1]([S:2]C(=[O:3])[C@@H]1Cl)[C@@H:4]2N → C[Si@]1([C@@H](Cl)C(=[S:2])[OH:3])C[N:1]=[C:4]1N (rearrangement): broken N1–S2, C4–H5; formed O3–H5; barrier 2.62 ± 0.04 eV, reaction energy -0.55 ± 0.03 eV

C[Si@]12CN([C@@H]1N)[S:1][C:2](=O)[C@@H:3]2Cl → C[Si@]1([C:3](Cl)=[C:2]=O)CN([SH:1])[C@@H]1N (rearrangement): broken S1–C2, C3–H4; formed S1–H4; barrier 2.70 ± 0.04 eV, reaction energy 0.81 ± 0.03 eV

C[Si@@]12CN(SC(=[O:1])[C@@H:2]1Cl)[C@@H]2N → C[Si@@]12CN(SC([OH:1])=[C:2]1Cl)[C@@H]2N ([1,3] hydrogen shift): broken C2–H3; formed O1–H3; barrier 2.96 ± 0.04 eV, reaction energy 0.35 ± 0.03 eV

COC(C)(C)[CH:1](C[SiH3])C(C)=[NH:2] → COC(C)(C)/[C:1](C[SiH3])=C(/C)[NH2:2] ([1,3] hydrogen shift): broken C1–H3; formed N2–H3; barrier 2.99 ± 0.03 eV, reaction energy 0.06 ± 0.03 eV

COC(C)(C)C(C[SiH3])[C:1]([CH3:2])=[NH:3] → COC(C)(C)C(C[SiH3])[C:1]#[N:3].[CH4:2] (loss of methane): broken C1–C2, N3–H4; formed C2–H4; barrier 4.39 ± 0.03 eV, reaction energy 0.11 ± 0.03 eV

NCC(=[S:1])[C:2](ON)(O[SiH3:4])[Cl:3] → NCC1=[C:2](ON)O[SiH2:4][S:1]1.[ClH:3] (loss of hydrogen chloride): broken C2–Cl3, Si4–H5; formed S1–Si4, Cl3–H5; barrier 1.57 ± 0.03 eV, reaction energy -0.73 ± 0.03 eV

NCC(=[S:1])[C:2](Cl)(O[SiH3])[O:3][NH2:4] → NC/C([SH:1])=[C:2](\Cl)O[SiH3].[O:3]=[NH:4] (fragmentation): broken C2–O3, N4–H5; formed S1–H5; barrier 1.82 ± 0.03 eV, reaction energy 1.43 ± 0.03 eV

NC[C:1](C(Cl)(ON)O[SiH3:3])=[S:2] → NC[C@H:1]1[C@@](Cl)(ON)O[SiH2:3][S:2]1 (rearrangement): broken Si3–H4; formed C1–H4, S2–Si3; barrier 1.99 ± 0.03 eV, reaction energy -1.68 ± 0.03 eV

NOC(Cl)(O[SiH3])C([CH2:1]N)=[S:2] → NOC(Cl)(O[SiH3])/C(=[CH:1]/N)[SH:2] ([1,3] hydrogen shift): broken C1–H3; formed S2–H3; barrier 3.04 ± 0.03 eV, reaction energy -0.25 ± 0.03 eV

C=C(C)[CH2:4][CH2:3][CH:2](C#[CH:1])CC → C=C(C)[CH:4]=[CH2:3].CC[CH:2]=C=[CH2:1] (fragmentation): broken C2–C3, C4–H5; formed C1–H5; barrier 2.52 ± 0.02 eV, reaction energy 0.88 ± 0.02 eV

C=C(C)CC[CH:2](C#[CH:1])[CH2:3][CH3:4] → C=C(C)CC[CH:2]=C=[CH2:1].[CH2:3]=[CH2:4] (loss of ethylene): broken C2–C3, C4–H5; formed C1–H5; barrier 2.60 ± 0.02 eV, reaction energy 1.15 ± 0.02 eV

C#C/[CH:1]=C\[CH:2](SC)[O:3]C=[CH2:4] → C#C[CH:1](/C=[CH:2]/SC)[CH2:4]C=[O:3] ([3,3] sigmatropic shift): broken C2–O3; formed C1–C4; barrier 1.27 ± 0.03 eV, reaction energy -0.67 ± 0.03 eV

CC(C)C1(C([OH:1])=[S:2])CN1 → CC(C)C1(C(=[O:1])[SH:2])CN1 ([1,3] hydrogen shift): broken O1–H3; formed S2–H3; barrier 1.28 ± 0.03 eV, reaction energy -0.08 ± 0.03 eV

CC(C)[C:1]1(C(O)=S)N[CH2:2]1 → CC(C)/[C:1]([NH+]=[CH2:2])=C(\O)[S-] (ring opening): broken C1–C2; barrier 1.76 ± 0.03 eV, reaction energy 0.17 ± 0.03 eV

CC(C)[C:1]1(C(O)=S)N[CH2:2]1 → CC(C)/[C:1]([NH+]=[CH2:2])=C(/O)[S-] (ring opening): broken C1–C2; barrier 1.99 ± 0.03 eV, reaction energy 0.30 ± 0.03 eV

CC(C)[C:1]1(C(O)=[S:2])[CH2:3][NH:4]1 → CC(C)/[C:1](=C(\O)[SH:2])[CH:3]=[NH:4] (rearrangement): broken C1–N4, C3–H5; formed S2–H5; barrier 2.39 ± 0.09 eV, reaction energy 0.16 ± 0.03 eV

C[CH:1]([CH3:2])[C:3]1(C(O)=[S:4])CN1 → C[CH:1]=[CH2:2].O/C(=[C:3]1/CN1)[SH:4] (loss of propene): broken C1–C3, C2–H5; formed S4–H5; barrier 3.20 ± 0.03 eV, reaction energy 2.48 ± 0.03 eV

C=C(O)[C:4]([CH:2](N=[CH2:1])[Cl:3])=[NH:5] → C=C(O)[C:4]1([Cl:3])[CH:2]=N[CH2:1][NH:5]1 (rearrangement): broken C2–Cl3; formed C1–N5, Cl3–C4; barrier 1.64 ± 0.03 eV, reaction energy -0.49 ± 0.03 eV

N=C(C(=[CH2:3])[OH:4])C(Cl)[N:2]=[CH2:1] → N=C1C(=[O:4])[CH2:3][CH2:1][NH:2]C1Cl (rearrangement): broken O4–H5; formed C1–C3, N2–H5; barrier 1.65 ± 0.03 eV, reaction energy -0.86 ± 0.03 eV

C=C(C(=N)C(Cl)[N:2]=[CH2:1])[OH:3] → C=C1C(=N)C(Cl)[NH:2][CH2:1][O:3]1 (rearrangement): broken O3–H4; formed C1–O3, N2–H4; barrier 2.04 ± 0.03 eV, reaction energy -0.18 ± 0.03 eV

C=C(O)C([CH:3](Cl)[N:2]=[CH2:1])=[NH:4] → C=C(O)/C(=[CH:3]\Cl)[NH2:4].[CH:1]#[N:2] (loss of hydrogen cyanide): broken C1–H5, N2–C3; formed N4–H5; barrier 2.29 ± 0.03 eV, reaction energy 0.44 ± 0.03 eV

C=N[CH:1](Cl)C(C(=[CH2:3])[OH:4])=[NH:2] → C=N/[C:1](Cl)=C(\C([CH3:3])=[O:4])[NH2:2] (rearrangement): broken C1–H5, O4–H6; formed N2–H6, C3–H5; barrier 2.90 ± 0.09 eV, reaction energy -0.68 ± 0.03 eV

C=C/[CH:1]=C/[CH:2](F)[O:3]C=[CH2:4] → C=C[CH:1](/C=[CH:2]/F)[CH2:4]C=[O:3] ([3,3] sigmatropic shift): broken C2–O3; formed C1–C4; barrier 1.63 ± 0.03 eV, reaction energy -0.17 ± 0.03 eV

C=COC(F)/[CH:1]=C/C=[CH2:2] → C=CO[C@@H](F)[C@@H:1]1C=C[CH2:2]1 (ring closure (ring of 4)): formed C1–C2; barrier 2.03 ± 0.03 eV, reaction energy 0.44 ± 0.03 eV

C=C/C=[CH:1]/[CH:2](F)[O:3]C=[CH2:4] → C(=[O:3])[CH3:4].C=CC=[C:1]=[CH:2]F (loss of acetaldehyde): broken C1–H5, C2–O3; formed C4–H5; barrier 2.88 ± 0.03 eV, reaction energy 1.24 ± 0.03 eV

C=CO[CH:1](/C=C/[CH:2]=C)[F:3] → C=CO/[CH:1]=C/C=[C:2]=C.[FH:3] (loss of hydrogen fluoride): broken C1–F3, C2–H4; formed F3–H4; barrier 3.47 ± 0.03 eV, reaction energy 1.28 ± 0.03 eV

C=C/[CH:1]=C/C(F)O[CH:2]=[CH2:3] → C=C[C:1]1=C[C@H](F)O[C@@H:2]1[CH3:3] (rearrangement): broken C1–H4; formed C1–C2, C3–H4; barrier 4.01 ± 0.03 eV, reaction energy -0.97 ± 0.03 eV

C=CO[CH:1](F)/C=C/C=[CH2:2] → C=CO/[C:1](F)=C/C=C/[CH3:2] ([1,5] hydrogen shift): broken C1–H3; formed C2–H3; barrier 4.02 ± 0.03 eV, reaction energy 0.10 ± 0.03 eV

C=[C:1]=C(OC)[CH:2](C)[CH:3]=O → C=[CH:1]/C(OC)=[CH:2]\C.[O+]#[C-:3] (loss of carbon monoxide): broken C2–C3, C3–H4; formed C1–H4; barrier 2.11 ± 0.02 eV, reaction energy -0.63 ± 0.02 eV

CC(C=O)[C:2](=C=[CH2:1])[O:3][CH3:4] → CC(C=O)[C:2]#C[CH3:1].[O:3]=[CH2:4] (loss of formaldehyde): broken C2–O3, C4–H5; formed C1–H5; barrier 2.26 ± 0.02 eV, reaction energy 0.42 ± 0.02 eV

C=[C:1]=C(C(C)C=O)[O:2][CH3:3] → C=[C:1](C(C(C)C=O)=[O:2])[CH3:3] ([1,3] shift of a group): broken O2–C3; formed C1–C3; barrier 2.92 ± 0.02 eV, reaction energy -1.63 ± 0.02 eV

C=[C:1]=[C:2](OC)[CH:3](C)C=O → C=[C:1]1[C@@H:2](OC)[C@:3]1(C)C=O (rearrangement): broken C3–H4; formed C1–C3, C2–H4; barrier 3.06 ± 0.02 eV, reaction energy 0.26 ± 0.02 eV

C=C=C(OC)[CH:1](C)C=[O:2] → C=C=C(OC)/[C:1](C)=C/[OH:2] ([1,3] hydrogen shift): broken C1–H3; formed O2–H3; barrier 3.15 ± 0.02 eV, reaction energy 0.20 ± 0.02 eV

COC(=[C:2]=[CH2:1])[CH:3](C)C=[O:4] → COc1[c:2]([CH3:1])[o:4]c[c:3]1C (rearrangement): broken C3–H5; formed C1–H5, C2–O4; barrier 3.17 ± 0.02 eV, reaction energy -1.34 ± 0.02 eV